Easiest reactions found, calculated (gas phase, electronic energies; reactants and products apart; closed-shell steps only; machine-learned potential)

Reactions of C/C=N/C1(C=O)C=CC1
→ C=C/C=C(C=O)/N=C/C: energy change -59 ± 3 kJ/mol; barrier 77 ± 3 kJ/mol
→ CC#N.O=CC1=CCC1: energy change -15 ± 3 kJ/mol; barrier 196 ± 3 kJ/mol
→ C[C@@H]1N=C2CC=C[C@@H]2O1: energy change -115 ± 3 kJ/mol; barrier 203 ± 3 kJ/mol
→ C/C=N/[C@@]12C=C[C@@H]1[C@@H]2O: energy change 108 ± 3 kJ/mol; barrier 250 ± 3 kJ/mol
→ CCN1[C@@H]2C=C[C@@]21C=O: energy change 137 ± 3 kJ/mol; barrier 275 ± 3 kJ/mol
→ C=CNC1(C=O)C=CC1: energy change 12 ± 3 kJ/mol; barrier 286 ± 3 kJ/mol

Reactions of C=C(C)[C@@]1(S)O[C@H](N)C=C1C
→ C=C(C)C(O)(S)/C(C)=C\C=N: energy change 60 ± 3 kJ/mol; barrier 201 ± 3 kJ/mol
→ C=C(C)[C@@]12O[C@H](N)C[C@]1(C)S2: energy change -27 ± 3 kJ/mol; barrier 225 ± 3 kJ/mol
→ C=CC.CC1=CC(N)OC1=S: energy change 23 ± 3 kJ/mol; barrier 316 ± 3 kJ/mol

Reactions of N#CSSCCO
→ N=C=S.OCC=S: energy change 72 ± 2 kJ/mol; barrier 179 ± 2 kJ/mol
→ C=CSSC#N.O: energy change 57 ± 2 kJ/mol; barrier 267 ± 2 kJ/mol

Reactions of O[SiH2][C@@]1(Br)C[C@@]2(C=N2)P1
→ Br.O[SiH2]C1=CC2(C=N2)P1: energy change 83 ± 3 kJ/mol; barrier 195 ± 3 kJ/mol
→ O[Si@@H]1CN=C2C[C@@]1(Br)P2: energy change -33 ± 3 kJ/mol; barrier 216 ± 3 kJ/mol
→ N=CC1=CC(Br)([SiH2]O)P1: energy change -119 ± 3 kJ/mol; barrier 273 ± 9 kJ/mol

Reactions of N#CCC1=C[C@@H]2CC[C@H]1C2
→ C=C.N#CCC1=CCC=C1: energy change 128 ± 3 kJ/mol; barrier 204 ± 3 kJ/mol
→ N#CC[C@]12C=CCC[C@H]1C2: energy change 40 ± 3 kJ/mol; barrier 260 ± 9 kJ/mol
→ C=CC1CC=C(CC#N)C1: energy change 36 ± 3 kJ/mol; barrier 320 ± 3 kJ/mol
→ C=C[C@H]1CC=C[C@@H]1CC#N: energy change 40 ± 3 kJ/mol; barrier 323 ± 3 kJ/mol
→ N#CC=C=CC1CCCC1: energy change 97 ± 3 kJ/mol; barrier 424 ± 3 kJ/mol

Reactions of OC1(CC#CC(F)(F)Cl)NO1
→ C=C=C(NC(=O)O)C(F)(F)Cl: energy change -296 ± 3 kJ/mol; barrier 166 ± 3 kJ/mol
→ O=C(CC#CC(F)(F)Cl)NO: energy change -83 ± 3 kJ/mol; barrier 193 ± 3 kJ/mol
→ NOC(=O)CC#CC(F)(F)Cl: energy change -76 ± 3 kJ/mol; barrier 209 ± 3 kJ/mol
→ Cl.OC1(C=C=C=C(F)F)NO1: energy change 125 ± 3 kJ/mol; barrier 245 ± 3 kJ/mol

Reactions of CO[C@@H]1C(C)=NCO[C@H]1S
→ COC(C=S)/C(C)=N\CO: energy change 65 ± 3 kJ/mol; barrier 175 ± 3 kJ/mol
→ CO[C@H]1[C@H]2OCN[C@]1(C)S2: energy change 18 ± 3 kJ/mol; barrier 192 ± 3 kJ/mol
→ C=N[C@](C)(S)[C@H](C=O)OC: energy change 43 ± 3 kJ/mol; barrier 232 ± 3 kJ/mol
→ CC1=CC(S)OC=N1.CO: energy change 24 ± 3 kJ/mol; barrier 307 ± 3 kJ/mol

Reactions of C=C(O)OC(C)C(=N)C=O
→ C/C=C(/C=O)NCC(=O)O: energy change -116 ± 3 kJ/mol; barrier 128 ± 3 kJ/mol
→ C=CC(=N)C=O.CC(=O)O: energy change -39 ± 3 kJ/mol; barrier 154 ± 3 kJ/mol
→ C=C=O.CC(O)C(=N)C=O: energy change 55 ± 3 kJ/mol; barrier 209 ± 3 kJ/mol
→ CC1=C(C=O)NC(C)(O)O1: energy change -104 ± 3 kJ/mol; barrier 214 ± 3 kJ/mol
→ C=C(O)O[C@@H](C)C1=N[C@H]1O: energy change 125 ± 3 kJ/mol; barrier 249 ± 9 kJ/mol
→ CC1OC(=O)COCC1=N: energy change -51 ± 3 kJ/mol; barrier 251 ± 3 kJ/mol
→ C=C(O)O/C(C)=C(/N)C=O: energy change -7 ± 3 kJ/mol; barrier 305 ± 3 kJ/mol

Reactions of ClCCC1C=CC1
→ C=C/C=C/CCCl: energy change -49 ± 2 kJ/mol; barrier 144 ± 2 kJ/mol
→ C=C/C=C\CCCl: energy change -45 ± 2 kJ/mol; barrier 163 ± 2 kJ/mol
→ C1=CCC1.C=CCl: energy change 114 ± 2 kJ/mol; barrier 251 ± 2 kJ/mol
→ C=CC1C=CC1.Cl: energy change 79 ± 2 kJ/mol; barrier 252 ± 2 kJ/mol
→ C#C.C=CCCCl: energy change 134 ± 2 kJ/mol; barrier 312 ± 9 kJ/mol
→ Cl[C@@H]1[C@@H]2CC[C@H]1C2: energy change -74 ± 2 kJ/mol; barrier 353 ± 9 kJ/mol

Reactions of C=C1C[C@@H]1C(=O)[C@H](C)[SiH3]
→ C#CC/C=C(/O)C(C)[SiH3]: energy change 47 ± 3 kJ/mol; barrier 254 ± 3 kJ/mol
→ C[C@@H]1[SiH2]C[C@@H]2C[C@@H]2C1=O: energy change -142 ± 3 kJ/mol; barrier 322 ± 3 kJ/mol

Reactions of BC(O)/C=C\C.C/C=C(\Cl)Br
→ C[C@H]1[C@@H](C)[C@](Cl)(Br)[BH2-][C@H]1C=[OH+]: energy change -161 ± 3 kJ/mol; barrier 74 ± 3 kJ/mol
→ B[C@@H](/C=C\C)O[C@@H](C)[C@H](Cl)Br: energy change -75 ± 3 kJ/mol; barrier 240 ± 3 kJ/mol

Reactions of CCC1(CC)CCNC1=O
→ CCC1(CC)CCN=C1O: energy change 52 ± 3 kJ/mol; barrier 217 ± 3 kJ/mol
→ CCC(C=O)(CC)CC=N: energy change 134 ± 3 kJ/mol; barrier 403 ± 3 kJ/mol
→ CCC(CC)CCN=C=O: energy change 61 ± 3 kJ/mol; barrier 410 ± 3 kJ/mol
→ C=CC(CC)(CC)C(=N)O: energy change 139 ± 3 kJ/mol; barrier 437 ± 3 kJ/mol
→ C=NC(=O)C(C)(CC)CC: energy change 115 ± 3 kJ/mol; barrier 481 ± 3 kJ/mol